CC#CC=O with 8 partners: lowest computed barriers found (gas phase, electronic energies; relative to separate molecules; machine-learned potential, ±0.4 kcal/mol)

- formonitrile oxide → Cc1oncc1C=O (barrier 9.8 kcal/mol, reaction energy -83.9 kcal/mol)
- cyclopentadiene → CC1=C(C=O)[C@H]2C=C[C@@H]1C2 (barrier 17.8 kcal/mol, reaction energy -38.6 kcal/mol)
- methylamine → C[NH2+]C(C)=C=C[O-] (barrier 19.6 kcal/mol, reaction energy 15.9 kcal/mol)
- hydrogen chloride → CC(Cl)=C=CO (barrier 20.7 kcal/mol, reaction energy -8.5 kcal/mol)
- hydroxylamine → C/[C-]=C(/C=O)[NH2+]O (barrier 25.4 kcal/mol, reaction energy 24.4 kcal/mol)
- methyl vinyl ether → COC1CC(C)=C=CO1 (barrier 27.1 kcal/mol, reaction energy -6.3 kcal/mol)
- silane → CC=C=CO[SiH3] (barrier 32.5 kcal/mol, reaction energy -41.7 kcal/mol)
- ethanol → CCOC(C)=C=CO (barrier 32.6 kcal/mol, reaction energy -13.2 kcal/mol)